Calculated reaction energies (gas phase, no zero-point energy; reactants and products apart; closed-shell steps only; ±0.6 kcal/mol)

CC(F)(S)OCBr
* CC(=S)OCBr.F, energy change 4 kcal/mol
* CC(F)=S.OCBr, energy change 13 kcal/mol
* C=C(S)OCBr.F, energy change 19 kcal/mol
* C=C(F)OCBr.S, energy change 27 kcal/mol
* C=O.CC(F)(S)Br, energy change 20 kcal/mol
* C.FC(=S)OCBr, energy change 13 kcal/mol


CC1(O)NOCO1
* CC(=O)OCON, energy change -7 kcal/mol
* CC(=O)NOCO, energy change -7 kcal/mol
* CC1=NOCO1.O, energy change 3 kcal/mol


CC1=C(C=O)C(C)C1
* C=C(C)/C(C=O)=C/C, energy change -3 kcal/mol
* C=C1CC(C)/C1=C/O, energy change 10 kcal/mol


NCC1=CNO1
* N=CC(=O)CN, energy change -61 kcal/mol
* C=C1C=NO1.N, energy change 3 kcal/mol
* NCC1[C]NO1, energy change 27 kcal/mol


O=C1[C@@H](O)CO[C@@]1(O)Cl
* Cl.O=C1OCC(O)C1=O, energy change 1 kcal/mol
* O=C(Cl)C(=O)C(O)CO, energy change 0 kcal/mol
* O=C(O)C(=O)C(O)CCl, energy change -16 kcal/mol
* [O-]C1=C(O)C[OH+]C1(O)Cl, energy change 58 kcal/mol


C=NC1C(=O)NN=C1C
* C=NC1=C([O-])[NH+]=NC1C, energy change 32 kcal/mol
* C#N.Cc1cc(=O)[nH][nH]1, energy change 4 kcal/mol
* C=NC1C(C)=NN=C1O, energy change 16 kcal/mol
* CC1=NNC2OCN=C12, energy change 16 kcal/mol
* C=NC1=C([O-])[NH2+]N=C1C, energy change 18 kcal/mol
* C=[NH+]C1C(C)=NN=C1[O-], energy change 43 kcal/mol
* C=NC1C(=C)NNC1=O, energy change 18 kcal/mol


C[C@@H]1CC[C@]2(C1)N[SiH2]2
* CC1CC/C(=[NH+]\[SiH2-])C1, energy change 6 kcal/mol
* CC1C=C([SiH2]N)CC1, energy change -33 kcal/mol


C#CC(O)NN.C=NC1(O)CO1
* C#C[C@@H](O)NNCN[C@@]1(O)CO1, energy change -20 kcal/mol
* C=N[C@@]1(O/C=C/[C@@H](O)NN)CO1, energy change -31 kcal/mol


CC1=C[C@@H](C)[C@@H](N)C1=N
* CC/C=C(/C)C(=N)C=N, energy change 19 kcal/mol


CC/C(C)=C/NOC
* C=O.CCC(C)C=N, energy change -25 kcal/mol


CN(CCl)N=S
* C/N=N/SCCl, energy change -1 kcal/mol
* CS/N=N/CCl, energy change -3 kcal/mol


CC1=CSCO[SiH](O)N1N
* CC1=[N+](N)[SiH]([O-])OCSC1, energy change 18 kcal/mol
* C[C@@]12CSCO[Si@H](O)N1N2, energy change 13 kcal/mol
* C=C(NN)[C@@H]1SCO[Si@@H]1O, energy change 19 kcal/mol
* C/C(=C/SC=O)N(N)[SiH2]O, energy change 41 kcal/mol